Calculated reactions and barriers (gas phase, no zero-point energy; products apart)

CCCC(=[CH2:1])[CH2:2][O:3][CH3:4]>>CCCC([CH3:1])=[CH2:2].[O:3]=[CH2:4]
broken C2-O3, C4-H5; formed C1-H5
barrier 49.6 ± 0.4 kcal/mol, ΔE 7.6 ± 0.3 kcal/mol

COCC(=[CH2:1])[CH2:2][CH2:3][CH3:4]>>COCC([CH3:1])=[CH2:2].[CH2:3]=[CH2:4]
broken C2-C3, C4-H5; formed C1-H5
barrier 59.4 ± 0.3 kcal/mol, ΔE 25.0 ± 0.3 kcal/mol

CC[CH2:3][C:2](COC)=[CH2:1]>>CC[C@H:3]1[CH2:1][C@H:2]1COC
broken C3-H4; formed C1-C3, C2-H4
barrier 75.0 ± 2.0 kcal/mol, ΔE 7.0 ± 0.3 kcal/mol

COC[C:2](CC[CH3:3])=[CH2:1]>>COC[CH:2]1CC[CH2:3][CH2:1]1
broken C3-H4; formed C1-C3, C2-H4
barrier 105.6 ± 0.4 kcal/mol, ΔE -14.2 ± 0.3 kcal/mol